Computed reactant, transition state and product (electronic energies, gas phase; ±0.02 eV)

C[C@@](N)(CO)[C@@H](N)O → CC(N)(C=O)CO.N (loss of ammonia)

Reactant (Å):
C 1.4 0.9 -1.0
C 0.4 0.2 0.0
N 1.2 -0.1 1.2
C -0.6 1.3 0.4
O -1.5 0.8 1.4
C -0.3 -1.0 -0.7
N -1.2 -1.8 0.2
O -1.0 -0.5 -1.8
H 0.9 1.2 -1.9
H 2.1 0.1 -1.3
H 1.9 1.7 -0.5
H 0.5 -0.5 1.9
H 1.8 -0.8 1.0
H -0.0 2.2 0.8
H -1.2 1.6 -0.5
H -2.0 1.5 1.7
H 0.6 -1.7 -1.0
H -1.7 -1.2 0.8
H -0.7 -2.5 0.7
H -1.6 -1.2 -2.0

Transition state (Å), 1.62 eV above it:
C 1.5 0.9 -1.0
C 0.5 0.3 -0.0
N 1.2 -0.1 1.2
C -0.6 1.3 0.3
O -1.5 0.8 1.3
C -0.1 -0.9 -0.8
N -1.3 -1.6 0.0
O -0.9 -0.6 -1.9
H 1.0 1.2 -1.9
H 2.2 0.2 -1.2
H 1.9 1.8 -0.5
H 0.5 -0.4 1.9
H 1.9 -0.8 1.0
H -0.1 2.2 0.7
H -1.2 1.5 -0.6
H -2.1 1.4 1.6
H 0.7 -1.7 -0.9
H -1.6 -1.1 0.8
H -1.1 -2.6 0.2
H -1.7 -1.4 -1.1

Product (Å), at 0.27 eV:
C 1.8 1.1 -1.0
C 0.6 0.4 -0.2
N 1.1 -0.2 1.0
C -0.4 1.5 0.1
O -1.5 0.9 0.9
C 0.0 -0.6 -1.2
N -1.6 -2.2 0.9
O -1.0 -0.4 -1.9
H 1.4 1.7 -1.8
H 2.5 0.4 -1.3
H 2.3 1.8 -0.3
H 0.4 -0.9 1.3
H 1.9 -0.8 0.8
H 0.0 2.3 0.7
H -0.9 1.9 -0.8
H -2.1 1.5 1.1
H 0.6 -1.5 -1.3
H -1.9 -1.2 0.9
H -2.0 -2.7 1.6
H -1.9 -2.6 0.0

Changing bonds at start, saddle and product (Å; atoms numbered as listed): C6–N7 1.44, 1.54, 3.05; O8–H20 0.96, 1.39, 3.01; N7–H20 2.25, 1.19, 1.01